Calculated reaction energies (gas phase, no zero-point energy; reactants and products apart; closed-shell steps only; ±3 kJ/mol)

Start: NC(=S)OC=S.NCON=S
  N=C(OC=S)SSNOCN   energy change -58 kJ/mol

* * *

Start: CNCC[C@@H](NO)[C@H](C)N
  CNCCC(=N)C(C)N.O   energy change -119 kJ/mol
  CNCC[C@@H](O)N[C@H](C)N   energy change -140 kJ/mol
  C.CNCCC(C=N)NO   energy change 64 kJ/mol
  CNCCCC(C)N.N=O   energy change 125 kJ/mol

* * *

Start: COC(=O)OC(C)([SiH3])C(N)=O
  C=C([SiH3])C(N)=O.COC(=O)O   energy change 55 kJ/mol
  COC(=O)OC(C)([SiH3])C(=N)O   energy change 55 kJ/mol
  CO[SiH2]C(C)(OC=O)C(N)=O   energy change -75 kJ/mol
  CO[C@@]1(O)NC(=O)[C@](C)([SiH3])O1   energy change 43 kJ/mol
  COC(=O)NC(=O)C(C)(O)[SiH3]   energy change 24 kJ/mol
  CC1([SiH3])OC(=O)NC1=O.CO   energy change 36 kJ/mol
  COC(=O)OC(C)[SiH3].N=C=O   energy change 77 kJ/mol
  C=O.CC([SiH3])(O[C]O)C(N)=O   energy change 333 kJ/mol